[1,3] hydrogen shift, calculated (gas phase, no zero-point energy; closed-shell steps only; machine-learned potential)

(reaction energy; kcal/mol)
C=C(Br)C(C)(S)NC → C=C(Br)C(C)([S-])[NH2+]C: 13.1 ± 0.6
CCCN(C)C(N)=O → CCC[NH+](C)C(=N)[O-]: 25.9 ± 0.6
CC(P)C(S)=C=S → CC(P)C(=S)C=S: -6.8 ± 0.5
CSC1NSCCC(P)=C1F → C[SH+]C1[N-]SCCC(P)=C1F: 59.4 ± 0.8
C=C(N)C(CF)C(C)=S → CC(=N)C(CF)C(C)=S: -4.2 ± 0.6
CN/C(C#N)=C/CB(C)O → C/N=C(\C#N)CCB(C)O: -1.6 ± 0.7
C/C(N)=C(/C=N)CN → CC(=N)C(C=N)CN: 7.0 ± 0.6
C=C(C(C)=O)C(C)C → C=C(O)C(=C)C(C)C: 12.1 ± 0.3
CCCC(=O)CC → CC/C=C(/O)CC: 12.3 ± 0.3
C[C@H]1C=C(N)[C@@H](C)C1 → C[C@H]1CC(=N)[C@@H](C)C1: -2.6 ± 0.6